Easiest reactions found, calculated (electronic energies, gas phase; relative to separate molecules; products apart, ions in contact; closed-shell steps only)

reaction, barrier, reaction energy (kJ/mol)
C=CP(C)C(C)C(O)(O)CC >> C/C=P/C.C=CC(O)(O)CC  226 ± 3  109 ± 3
C=CP(C)C(C)C(O)(O)CC >> C=CP(C)C(C)/C(O)=C\C.O  278 ± 3  78 ± 3
C=CP(C)C(C)C(O)(O)CC >> C=CP(C)CC.CCC(=O)O  325 ± 3  -13 ± 3
C=CP(C)C(C)C(O)(O)CC >> C=CP(C)C(C)C(=O)O.CC  329 ± 3  -18 ± 3
C=CP(C)C(C)C(O)(O)CC >> C[C@@H]1CCP(C)[C@@H](C)C1(O)O  399 ± 3  -90 ± 3
CS/C(C)=C(\C)C(C)Cl >> C=C(SC)/C(C)=C\C.Cl  168 ± 3  70 ± 3
CS/C(C)=C(\C)C(C)Cl >> C=C/C(C)=C(\C)SC.Cl  173 ± 3  70 ± 3
CS/C(C)=C(\C)C(C)Cl >> C.C=C(C(C)=S)C(C)Cl  282 ± 3  58 ± 3
C=N/C(C)=C/C.NC#CN=C=O >> C=N[C@@]1(C)C(=C=[NH2+])N=C([O-])[C@@H]1C  78 ± 4  -111 ± 4
C=N/C(C)=C/C.NC#CN=C=O >> C=N[C@@]1(C)C([O-])=NC(=C=[NH2+])[C@@H]1C  93 ± 4  -110 ± 4
C=NBOC(=S)C1(C)CC1 >> C=N[BH-]1OC(C2(C)CC2)=[S+]1  24 ± 3  11 ± 3
C=NBOC(=S)C1(C)CC1 >> C=C/C(C)=C(\S)OBN=C  225 ± 9  20 ± 3
C=NBOC(=S)C1(C)CC1 >> C=CC(C)C(=S)OBN=C  240 ± 3  -5 ± 3
CC=C=C(Cl)NS >> C/C=C/C(Cl)=[NH+]\[S-]  72 ± 2  -87 ± 2
CC=C=C(Cl)NS >> CC=C=C=[NH+][S-].Cl  131 ± 2  118 ± 2
CC=C=C(Cl)NS >> CC=C=C=NS.Cl  157 ± 2  68 ± 2
CC=C=C(Cl)NS >> C/C=C\C(Cl)=N\S  197 ± 2  -111 ± 2
C=C(C)PCBr.O=c1[nH][nH]c(=S)o1 >> C/C(CSC1NNC(=O)O1)=P\CBr  121 ± 4  -19 ± 4
C=C(C)PCBr.O=c1[nH][nH]c(=S)o1 >> CC(COc1n[nH]c(=S)o1)PCBr  129 ± 4  -45 ± 4
C=C(C)PCBr.O=c1[nH][nH]c(=S)o1 >> CC(C)(PCBr)n1[nH]c(=S)oc1=O  134 ± 4  -89 ± 4
C=C(C)PCBr.O=c1[nH][nH]c(=S)o1 >> CC(Cn1[nH]c(=S)oc1=O)PCBr  209 ± 4  -86 ± 4
C=C(C)PCBr.O=c1[nH][nH]c(=S)o1 >> C=C(C)PCBr.O=C1[NH2+]N=C([S-])O1  212 ± 4  129 ± 4
CO[C@]1(Cl)[C@H](C)CNN[C@@H]1C >> COC1=C(C)CNNC1C.Cl  155 ± 3  83 ± 3
CO[C@]1(Cl)[C@H](C)CNN[C@@H]1C >> CO[C@]1(Cl)[C-](C)C[NH2+]N[C@@H]1C  297 ± 3  277 ± 3
CO[C@]1(Cl)[C@H](C)CNN[C@@H]1C >> C=NN[C@H](C)[C@@](Cl)(CC)OC  468 ± 3  42 ± 3
BrC1=NCNC1.C=C1CNO1 >> C[C@@]1([C@]2(Br)CNC=N2)CNO1  174 ± 3  -169 ± 3
BrC1=NCNC1.C=C1CNO1 >> BrC1=CNCN1CC1CNO1  199 ± 3  -28 ± 3
CC1=CC(=C=O)CC1(N)Br >> CC1=CC(=C=O)CC1=[NH2+].[Br-]  38 ± 3  -4 ± 3
CC1=CC(=C=O)CC1(N)Br >> CC1=C(N)CC(C(=O)Br)=C1  52 ± 3  -71 ± 3
CC1=CC(=C=O)CC1(N)Br >> C=C(C=O)/C=C(/C)C(=N)Br  318 ± 4  62 ± 3
CC1=CC(=C=O)CC1(N)Br >> C[C@@]12CC(=C=O)C[C@]1(Br)N2  362 ± 3  74 ± 3
CC1=CCC(C(=S)N(C)O)P1 >> CC1=P[C@@H]2C[C@H]1S[C@H]2N(C)O  196 ± 3  18 ± 3
CC1=CCC(C(=S)N(C)O)P1 >> C=NC(=S)C1CC=C(C)P1.O  298 ± 3  -43 ± 3
C[C@@]1(O)CC[C@H]2N=C21 >> CC(=O)CCCC#N  124 ± 9  -250 ± 2
C[C@@]1(O)CC[C@H]2N=C21 >> C/C(O)=C1C=N/1.C=C  231 ± 2  156 ± 2
C[C@@H]1CNC(C)(C)[C@H]1S >> CC(C=S)CNC(C)C  308 ± 3  75 ± 3